Calculated relative energies of isomers, kJ/mol (electronic energies, gas phase; best shapes found; ±3 kJ/mol)

isomer,energy
O=C1NNCC(Cl)(CCl)O1,0
O=C(Cl)CNNC(=O)CCl,11
O=C(O)NNC/C(Cl)=C/Cl,27
N=CC(Cl)(CCl)OC(=N)O,30
O=C(O)NNC/C(Cl)=C\Cl,32
OC1=NNCC(Cl)(CCl)O1,53
O[C@@]12NN1C[C@](Cl)(CCl)O2,130

isomer,energy
CC/C=C(\CC#N)C(C)=O,0
C/C=C\C(CC#N)C(C)=O,11
C/C=C\C1(C(C)=O)CC1=N,161

isomer,energy
C[C@H]1S[C@@]1(Br)[C@@H](Br)[C@@](C)(O)Br,0
C[C@@H](S)/C(Br)=C(\Br)[C@@](C)(O)Br,37
C[C@@H](S)/C(Br)=C(\Br)[C@@H](O)CBr,38

isomer,energy
CC(=O)Oc1ccccn1,0
CC(=O)OC1C=CC=C=N1,308
CC(=O)OC1=NC=C=CC1,317

isomer,energy
O=C1CCCC2(CN2)C1,0
C[C@@H]1C[C@]2(CN2)CC1=O,13
C[C@@H]1C(=O)C[C@@]2(C)CN12,13
C=CC(=O)C/C(C)=N/C,33
C=CC(=O)C/C(C)=N\C,42
C=CC(=O)CC1(C)CN1,79

isomer,energy
CN1C2CC(=O)N(N)P1ON2,0
CN1C=CC(=O)N(N)P1ON,19
C=C(O)N(N)P1ON=CN1C,81
CC1NOP(N2NC2=O)N1C,157
C[NH+]1C2C=C([O-])N(N)P1ON2,176
CN1C2C=C([O-])[NH+](N)P1ON2,178

isomer,energy
CC1C=COCS1,0
CC1=CSCOC1,6
C=C1COCSC1,22
C1OC[C@@H]2C[C@@H]2S1,57
S=COCC1CC1,60
SCOCC1C=C1,236

isomer,energy
C=C1PNC1=O,0
CC1=P2=[NH+]C12[O-],1
C=C1[PH]2=NC12O,62
C=C(C=O)P=N,62
C=CC(=O)N=P,67
C=C1[P-][NH+]=C1O,164

isomer,energy
C/N=C(/S)[C@@H](O)[C@H](C)OC,0
COC(C)/C=C(\S)N(C)O,154
COC(C)/C=C(\[S-])[NH+](C)O,182

isomer,energy
C=NC(F)N(CO)P=O,0
OCN1POCN=C1F,21
C=[N+]=C(F)N(CO)P[O-],147